Calculated reactions (gas phase, no zero-point energy; relative to separate molecules; closed-shell steps only)

reaction, barrier (kcal/mol)
C/C=C(\CC)C(NC)=C(Cl)Cl >> C/C=C(CC)/C(=N\C)C(Cl)Cl  55.2 ± 0.8
C/C=C(\CC)C(NC)=C(Cl)Cl >> C=[NH+][C-](/C(=C/C)CC)C(Cl)Cl  80.8 ± 0.8
C/C=C(\CC)C(NC)=C(Cl)Cl >> C=C/C(CC)=C(\NC)C(Cl)Cl  93.8 ± 0.8
NC1=C(CCl)C2=CNC2O1 >> N=Cc1coc(N)c1CCl  12.9 ± 0.7
NC1=C(CCl)C2=CNC2O1 >> C#C/C(CCl)=C(/N)OC=N  56.1 ± 2.1
NC1=C(CCl)C2=CNC2O1 >> N=C=C(CCl)C1=CNC1O  68.8 ± 0.7
NC1=C(CCl)C2=CNC2O1 >> N[C]/C(CCl)=C1/C=NC1O  75.2 ± 0.7
C/C=C(\Br)C(O)OCC >> C/C=C(\Br)C=O.CCO  43.4 ± 0.6
C/C=C(\Br)C(O)OCC >> CC/C(Br)=C\O.CC=O  51.2 ± 0.6
C/C=C(\Br)C(O)OCC >> CCOC(=O)C(Br)CC  70.0 ± 0.6
C/C=C(\Br)C(O)OCC >> C/C=C\Br.CCOC=O  73.0 ± 0.6
C/C=C(\Br)C(O)OCC >> Br.CC=C=C(O)OCC  76.6 ± 0.6
C/C=C(\Br)C(O)OCC >> CCOC(O)/C=C(/C)Br  81.0 ± 0.7
C/C=C(\Br)C(O)OCC >> C=C/C(Br)=C/OCC.O  81.9 ± 0.7
C[C@H]1CS[C@H](N)S1 >> CC(S)CSC=N  42.8 ± 0.5
C[C@H]1CS[C@H](N)S1 >> CC(CS)SC=N  57.2 ± 0.5
C[C@H]1CS[C@H](N)S1 >> CC1CS1.NC=S  74.1 ± 2.1
C[C@H]1CS[C@H](N)S1 >> C/C=C\SC(N)S  75.5 ± 0.5
C[C@H]1CS[C@H](N)S1 >> C=C(C)SC(N)S  77.9 ± 0.5
FC1=C2OC2CCC1 >> F[C@]12[C]O[C@H]1CCC2  18.6 ± 0.6
FC1=C2OC2CCC1 >> O=C1[C@H]2CCC[C@@]12F  22.5 ± 2.1
FC1=C2OC2CCC1 >> O=CC1=C(F)CCC1  23.9 ± 2.1
CC1OC23[BH2-][S+]2C13S >> B[C@]1(S)C(=S)O[C@H]1C  16.9 ± 0.6
CC1OC23[BH2-][S+]2C13S >> C/C=C(/S)S[BH2-]C#[O+]  32.5 ± 0.6
CC1OC23[BH2-][S+]2C13S >> CC(S)C1=[S+][BH2-]C1=O  33.0 ± 0.6
CC1OC23[BH2-][S+]2C13S >> C[C@H]1O[C@@]12[BH2-]SC2=[SH+]  33.1 ± 0.6
CC1OC23[BH2-][S+]2C13S >> C[C@H]1O[C@]12[BH2-]SC2=[SH+]  33.9 ± 0.6
CC1OC23[BH2-][S+]2C13S >> CC1OC2[BH2-][S+]2C1=S  63.0 ± 0.6
CC1OC23[BH2-][S+]2C13S >> B[C@H]1O[C@@H](C)C(=S)S1  63.1 ± 0.6
N=COC(=C=CS)CO >> O=CNC(S)C#CCO  33.9 ± 0.7
N=COC(=C=CS)CO >> NC1OCC(=C=CS)O1  46.5 ± 0.6
N=COC(=C=CS)CO >> N=CO.OCC#CC=S  47.9 ± 0.6
N=COC(=C=CS)CO >> N=C=O.OCC#CCS  52.0 ± 0.6
C=NNC=C=O.F[C@]1(Cl)S[C@H]1S >> C=NNCC(=O)S[C@@H]1S[C@]1(F)Cl  30.8 ± 0.8
C=NNC=C=O.F[C@]1(Cl)S[C@H]1S >> C=NN[C@@H]([C]O)S[C@@H]1S[C@]1(F)Cl  33.1 ± 0.8
CBO/C(C)=C\C1=C(S)C1 >> C[BH-]1[O+]=C(C)C=C2CC12S  18.0 ± 0.7
CBO/C(C)=C\C1=C(S)C1 >> CBOC(C)/C=C1/CC1=S  32.3 ± 0.8
CBO/C(C)=C\C1=C(S)C1 >> CBO/C(C)=C\C(C)=C=S  50.3 ± 0.7
C=C1CC1(O)Br.FC1=CC=CC1 >> O[C@]1(Br)C[C@@]12C[C@H]1C=C[C@]2(F)C1  14.1 ± 0.8
C=C1CC1(O)Br.FC1=CC=CC1 >> C[C@]1([C@@H]2C=CC(F)=C2)C[C@@]1(O)Br  30.9 ± 0.8
C=C1CC1(O)Br.FC1=CC=CC1 >> C=C1C[C@]1(Br)O[C@@H]1C=C[C@@H](F)C1  43.4 ± 0.8
C=C1CC1(O)Br.FC1=CC=CC1 >> C=C1C[C@]1(Br)O[C@@H]1CC=C(F)C1  51.1 ± 0.8
C=C1CC1(O)Br.FC1=CC=CC1 >> C=C1[C@H]([C@@H]2C=C[C@@H](F)C2)[C@]1(O)Br  52.3 ± 0.8
COCC[C@H](C)[C@H](C)OC >> C=CC(C)CCOC.CO  68.1 ± 0.4
COCC[C@H](C)[C@H](C)OC >> C=C(C)C(C)OC.COC  87.9 ± 0.4
COCC[C@H](C)[C@H](C)OC >> C.COCC/C=C(\C)OC  94.3 ± 2.0
COCC[C@H](C)[C@H](C)OC >> C.CO/C=C(\C)CCOC  113.8 ± 0.4
CN=C=CC(=O)/C=C/N(C)O >> C=N/C=C/C(=O)C=C=NC.O  63.0 ± 0.8
CN=C=CC(=O)/C=C/N(C)O >> CN=C=C/C(O)=C/C1CN1O  66.9 ± 0.8
CN=C=CC(=O)/C=C/N(C)O >> CN=C=CC(=O)C=C=NC.O  73.5 ± 0.8
CN=C=CC(=O)/C=C/N(C)O >> C=N/C=C\C(=O)/C=C/N(C)O  81.2 ± 0.8